Computed activation energies (gas phase, no zero-point energy; from a machine-learned potential, ±0.6 kcal/mol)

C#C/C=N\COC(C)=O
* C#C[CH-][N+]#C.CC(=O)O, barrier 47.0 kcal/mol  (loss of acetic acid)
* C=NC=C=COC(C)=O, barrier 61.4 kcal/mol  ([1,5] shift of a group)